Calculated reactions, lowest barriers found (gas phase, no zero-point energy; products apart; closed-shell steps only; machine-learned potential)

CC(=O)NCC=N
1. C/C(O)=N\CC=N; ΔE = +14.8 ± 0.5 kcal/mol, barrier 47.6 ± 0.5 kcal/mol  ([1,3] hydrogen shift)
2. CC1(O)N=CCN1; ΔE = +9.7 ± 0.5 kcal/mol, barrier 62.1 ± 0.5 kcal/mol
3. C=C1NCC(N)O1; ΔE = +16.1 ± 0.5 kcal/mol, barrier 66.3 ± 0.5 kcal/mol
4. CC1(O)NC=CN1; ΔE = +13.0 ± 0.5 kcal/mol, barrier 66.8 ± 0.5 kcal/mol
5. C=C(O)NCC=N; ΔE = +27.4 ± 0.5 kcal/mol, barrier 71.5 ± 0.5 kcal/mol  ([1,3] hydrogen shift)
6. CC1=NCC(N)O1; ΔE = +0.9 ± 0.5 kcal/mol, barrier 78.0 ± 0.5 kcal/mol
7. C=CNOC(C)=N; ΔE = +54.9 ± 0.5 kcal/mol, barrier 83.5 ± 0.5 kcal/mol  ([3,3] sigmatropic shift)
8. C.N=CCN=C=O; ΔE = +17.5 ± 0.5 kcal/mol, barrier 88.6 ± 0.5 kcal/mol  (loss of methane)

---

CC(=O)NC(=N)Cc1ccc(C)cc1
1. C.Cc1ccc(CC(=N)N=C=O)cc1; ΔE = +17.0 ± 1.0 kcal/mol, barrier 89.5 ± 1.0 kcal/mol  (loss of methane)

---

COCC(=N)C#N
1. C=C(N)C#N.C=O; ΔE = +8.8 ± 0.5 kcal/mol, barrier 52.5 ± 0.5 kcal/mol  (loss of formaldehyde)
2. COCC#N.[C-]#[NH+]; ΔE = +25.6 ± 0.5 kcal/mol, barrier 74.2 ± 0.5 kcal/mol
3. COCN=C=C=N; ΔE = +47.4 ± 0.5 kcal/mol, barrier 84.7 ± 0.5 kcal/mol  ([1,3] shift of a group)
4. N=C1COCC1=N; ΔE = -2.9 ± 0.5 kcal/mol, barrier 84.8 ± 2.1 kcal/mol
5. C/N=C(\C#N)CO; ΔE = -8.0 ± 0.5 kcal/mol, barrier 92.0 ± 0.5 kcal/mol
6. COC(=N)CC#N; ΔE = -16.7 ± 0.5 kcal/mol, barrier 100.4 ± 0.5 kcal/mol
7. COC.N#CC#N; ΔE = +17.4 ± 0.5 kcal/mol, barrier 100.9 ± 0.5 kcal/mol

---

C=CCCC(=N)C(C)C
1. CC(C)C1(N)CC=CC1; ΔE = -11.4 ± 0.6 kcal/mol, barrier 51.2 ± 0.6 kcal/mol
2. CC(C)C1=NCCCC1; ΔE = -16.4 ± 0.6 kcal/mol, barrier 64.5 ± 0.6 kcal/mol
3. C=CCCC(N)=C(C)C; ΔE = +3.0 ± 0.6 kcal/mol, barrier 70.7 ± 0.6 kcal/mol  ([1,3] hydrogen shift)
4. C=CC.C=CCCC=N; ΔE = +27.9 ± 0.6 kcal/mol, barrier 89.2 ± 2.1 kcal/mol  (loss of propene)
5. C=CCCC#N.CCC; ΔE = +5.8 ± 0.6 kcal/mol, barrier 99.9 ± 0.7 kcal/mol
6. C=CCC.CC(C)C#N; ΔE = +4.7 ± 0.6 kcal/mol, barrier 100.2 ± 0.6 kcal/mol

---

N=C(CN)c1ccc(N)cc1
1. CN.N#Cc1ccc(N)cc1; ΔE = +8.7 ± 0.8 kcal/mol, barrier 98.8 ± 2.1 kcal/mol  (loss of methylamine)
2. N#CCN.Nc1ccccc1; ΔE = +11.7 ± 0.8 kcal/mol, barrier 102.2 ± 0.8 kcal/mol

---

CC(=N)OC(C)=O
1. CC#N.CC(=O)O; ΔE = +0.3 ± 0.5 kcal/mol, barrier 22.5 ± 0.5 kcal/mol  (loss of acetic acid)
2. C=C=N.CC(=O)O; ΔE = +28.2 ± 0.5 kcal/mol, barrier 47.2 ± 0.5 kcal/mol  (loss of acetic acid)
3. C=C=O.CC(N)=O; ΔE = +18.7 ± 0.5 kcal/mol, barrier 62.2 ± 0.5 kcal/mol  (loss of ketene)
4. C=C(N)OC(C)=O; ΔE = +8.2 ± 0.5 kcal/mol, barrier 69.6 ± 0.5 kcal/mol  ([1,3] hydrogen shift)

---

C=CCC=N
1. C#N.C=CC; ΔE = +7.6 ± 0.4 kcal/mol, barrier 42.7 ± 0.4 kcal/mol  (loss of hydrogen cyanide)
2. C1N[C@H]2C[C@@H]12; ΔE = +24.5 ± 0.3 kcal/mol, barrier 60.2 ± 2.0 kcal/mol
3. C=C/C=C/N; ΔE = -3.8 ± 0.4 kcal/mol, barrier 62.8 ± 0.3 kcal/mol  ([1,3] hydrogen shift)
4. C/C=C/C=N; ΔE = -6.1 ± 0.3 kcal/mol, barrier 79.0 ± 0.3 kcal/mol  ([1,3] hydrogen shift)
5. C1=NCCC1; ΔE = -15.6 ± 0.3 kcal/mol, barrier 86.4 ± 0.3 kcal/mol
6. CC1CC=N1; ΔE = +6.4 ± 0.3 kcal/mol, barrier 87.7 ± 0.4 kcal/mol
7. C=C1CC1N; ΔE = +22.3 ± 0.3 kcal/mol, barrier 87.9 ± 0.4 kcal/mol

---

CC(=N)[SiH3]
1. C[C]N[SiH3]; ΔE = +22.8 ± 0.3 kcal/mol, barrier 30.2 ± 0.3 kcal/mol  ([1,2] shift of a group)
2. C=C(N)[SiH3]; ΔE = +0.7 ± 0.3 kcal/mol, barrier 65.6 ± 0.3 kcal/mol  ([1,3] hydrogen shift)
3. CC1=N[SiH2]1.[H][H]; ΔE = +33.9 ± 0.3 kcal/mol, barrier 80.7 ± 0.3 kcal/mol  (loss of hydrogen)
4. CC(N)=[SiH2]; ΔE = +19.1 ± 0.3 kcal/mol, barrier 85.2 ± 0.4 kcal/mol  ([1,3] hydrogen shift)
5. C.N#C[SiH3]; ΔE = -6.1 ± 0.3 kcal/mol, barrier 96.3 ± 0.3 kcal/mol  (loss of methane)